Computed reactions, easiest found (gas phase, no zero-point energy; reactants and products apart; from a machine-learned potential, ±0.6 kcal/mol)

**OCO[C@@]1(F)C[C@@H](O)C1**

| product | barrier (kcal/mol) | reaction energy (kcal/mol) | kind |
|---|---|---|---|
| C=O.O[C@@H]1C[C@@](O)(F)C1 | 50.5 | 15.4 | loss of formaldehyde |
| CC(F)(CC=O)OCO | 77.6 | -13.5 |  |
| CC(O)/C=C(\F)OCO | 120.4 | 1.7 |  |


**C=NC(C)(C)N.OC1CNBO1**

| product | barrier (kcal/mol) | reaction energy (kcal/mol) | kind |
|---|---|---|---|
| CN(B1NCC(O)O1)C(C)(C)N | 38.1 | -43.4 | addition |